Calculated barriers for different R in [R]C=CO with phosphine (addition) (gas phase, electronic energies; relative to separate molecules; lowest routes found; from a machine-learned potential)

R = 2-hydroxyethyl: O/C=C/CCO.P → OCCCC(O)P

R,barrier / kcal/mol,reaction energy / kcal/mol
trifluoromethyl,46 ± 2,-21 ± 1
methylthio,45 ± 1,-20 ± 1
4-cyanophenyl,48 ± 1,-18 ± 1
trimethylsilyl,44 ± 1,-17 ± 1
phenyl,47 ± 1,-20 ± 1
propynyl,49 ± 1,-18 ± 1
H,45 ± 1,-21 ± 1
propargyl,45 ± 2,-21 ± 1
2-hydroxyethyl,45 ± 1,-21 ± 1
carboxymethyl,46 ± 1,-21 ± 1
dihydroxyboryl,48 ± 1,-17 ± 1
carboxy,48 ± 1,-18 ± 1
mercapto,45 ± 1,-20 ± 1
allyl,45 ± 1,-20 ± 1